Loss of carbon dioxide, calculated (gas phase, no zero-point energy; products apart; closed-shell steps only)

(barrier, reaction energy; kcal/mol)
- C=C1CNOC(=O)O1 → C=C([O-])C=[NH2+].O=C=O: 58.0 ± 0.6, -29.7 ± 0.6
- O=C(O)CC(=O)C1CO1 → CC(=O)C1CO1.O=C=O: 73.0 ± 0.4, -7.9 ± 0.4
- O=C(O)CC(=O)C1CO1 → C=C(O)C1CO1.O=C=O: 27.2 ± 0.4, 1.4 ± 0.4
- O=C(O)C1CO1 → C=CO.O=C=O: 61.5 ± 0.2, -22.1 ± 0.2
- CC(CC(=O)O)OO → CC(C)OO.O=C=O: 80.5 ± 0.3, -5.1 ± 0.3
- O=C(O)C1CO1 → C1CO1.O=C=O: 77.7 ± 0.2, -5.0 ± 0.2
- NC1(C(=O)O)CC=C(O)C1 → NC1CC=C(O)C1.O=C=O: 76.6 ± 0.7, -4.5 ± 0.7